Calculated reactions, lowest barriers found (electronic energies, gas phase; products apart, ions in contact; closed-shell steps only)

product, barrier, reaction energy (kJ/mol)

**ClCN1CCN=N1**
C=NCC=[N+]=[N-].Cl	151 ± 2	+110 ± 2  (loss of hydrogen chloride)
ClN1CCN=NC1	260 ± 9	+115 ± 2
[N-]=[N+]=CCNCCl	271 ± 2	+31 ± 2
N=NCC/N=C/Cl	301 ± 2	+44 ± 2
C1=NN=NC1.CCl	349 ± 9	+80 ± 2  (loss of chloromethane)
**CC(=O)ON1CCN=N1**
C1=NN=NC1.CC(=O)O	172 ± 3	-106 ± 3  (loss of acetic acid)
C1CN=[N+]=N1.CC(=O)[O-]	203 ± 9	+187 ± 9  (dissociation)
CC1(O)ON2CC=NN21	259 ± 3	+90 ± 3
C/C=N\N=N\OC(C)=O	311 ± 3	+20 ± 3
C=C(O)ON1CCN=N1	324 ± 3	+103 ± 3  ([1,3] hydrogen shift)
**FC(F)C1CN=NN1**
C=[N+]=[N-].N=CC(F)F	170 ± 2	+122 ± 2  (retro-[3+2] cycloaddition)
[N-]=[N+]=CC(N)C(F)F	263 ± 2	+25 ± 2
FC(F)C1CN=[NH+][N-]1	274 ± 2	+64 ± 2  ([1,2] hydrogen shift)
FC(F)C1C=[NH+][N-]N1	302 ± 2	+133 ± 2  ([1,2] hydrogen shift)
F.F/C=C1\CN=NN1	315 ± 2	+91 ± 2  (loss of hydrogen fluoride)
F[C@H]1CN=NN[C@@H]1F	418 ± 3	+36 ± 2
**O=CC1CN=NN1**
N#N.N=CCC=O	147 ± 2	-191 ± 2  (loss of nitrogen)
CC(=N)C=O.N#N	159 ± 2	-213 ± 2  (loss of nitrogen)
O[C@H]1[C@@H]2CN1N=N2	250 ± 3	+154 ± 2
O[C@H]1[C@@H]2CN=NN12	253 ± 2	+91 ± 2
[N-]=[N+]=CC(N)C=O	269 ± 2	+28 ± 2
O/C=C1\CN=NN1	297 ± 2	+35 ± 2  ([1,3] hydrogen shift)
C1=NN=NC1.[C-]#[O+].[H][H]	304 ± 2	+133 ± 2
O[C@H]1[C@H]2C=NN1N2	322 ± 3	+199 ± 2